Ring opening, calculated (gas phase, no zero-point energy; closed-shell steps only)

(barrier, reaction energy; kcal/mol)
O=C1NC2SON12>>[O-]C1=NOSC=[NH+]1  28.3 ± 2.1  -8.2 ± 0.5
C[C@H]1[C@H](SN)[C@@H]2C=CN[C@]12C>>CC1=[NH+][CH-]C=C[C@@H](SN)[C@@H]1C  27.3 ± 0.8  +15.8 ± 0.8
N[C@H]1SC(=O)C[Si@H]1CF>>[NH2+]=C[SiH](CF)CC([O-])=S  35.0 ± 0.6  +27.4 ± 0.6
CC1=CC(N)C1>>C=C(C)/C=C\N  40.6 ± 0.4  -11.7 ± 0.4
O=C=C=C1N[C@H]2N[C@@H]12>>[O-]C#Cc1c[nH+]c[nH]1  33.8 ± 2.1  -40.1 ± 0.7
N#CC1=CNS1>>N#CC(=S)C=N  25.2 ± 2.0  -11.7 ± 0.4
C=C1NOc2cscc21>>C=C([NH-])C1=C[S+]=CC1=O  28.9 ± 2.1  +6.3 ± 2.1
CN1CSCCC1(C)CF>>C=[N+](C)C(C)(CF)CC[S-]  55.2 ± 0.7  +49.9 ± 0.7
CC[C@H]1O[C@]1(F)/C(O)=N\F>>CC/C=[O+]\[C-](F)/C(O)=N\F  56.2 ± 2.1  +45.4 ± 0.7
O=N/C(F)=C1/C=CC1O>>O=NC(F)=C=C/C=C\O  48.2 ± 0.7  +4.7 ± 0.6
CCN1CN=C(C)C=N1>>C=N/C(C)=C\N=N\CC  31.0 ± 0.6  +21.9 ± 0.6
CC1=NC(C)N1>>C/C=N/C(C)=N  24.4 ± 0.4  -9.7 ± 0.4
NOC1CC=C(F)OC1=S>>NOC(C#[S+])C/C=C(\[O-])F  56.5 ± 2.1  +45.9 ± 2.1